Calculated start, saddle point and product (electronic energies, gas phase; from a machine-learned potential, ±2 kJ/mol)

C=NC(C)(C)OP → CC(C)=[N+](C)P[O-]

Reactant (Å):
C -2.000 0.552 -0.038
N -1.103 -0.139 -0.605
C 0.288 0.070 -0.226
C 0.744 1.471 -0.591
C 0.514 -0.243 1.244
O 1.088 -0.787 -1.051
P 0.928 -2.413 -1.138
H -1.804 1.300 0.733
H -3.033 0.400 -0.332
H 1.808 1.571 -0.385
H 0.198 2.215 -0.014
H 0.571 1.640 -1.651
H -0.002 0.491 1.862
H 1.577 -0.205 1.470
H 0.131 -1.230 1.492
H 1.182 -2.799 0.208
H -0.471 -2.566 -0.973

Transition state (Å), 129 kJ/mol above it:
C -1.512 -0.910 0.507
N -1.096 0.093 -0.272
C 0.138 0.566 -0.052
C 0.574 1.653 -0.984
C 0.795 0.595 1.306
O 1.172 -0.879 -0.734
P 0.564 -2.296 -0.763
H -1.218 -0.996 1.555
H -2.497 -1.303 0.282
H 1.657 1.665 -1.075
H 0.247 2.615 -0.583
H 0.120 1.505 -1.959
H 0.342 1.397 1.892
H 1.855 0.802 1.193
H 0.693 -0.339 1.850
H -0.721 -2.031 0.143
H -0.328 -2.275 -1.890

Product (Å), at -43 kJ/mol:
C -1.270 -1.350 0.663
N -0.384 -0.598 -0.218
C 0.273 0.427 0.196
C 1.092 1.217 -0.765
C 0.239 0.881 1.623
O 1.466 -1.228 -2.167
P 0.032 -1.549 -1.887
H -1.854 -0.684 1.293
H -1.936 -1.938 0.037
H 2.027 0.691 -0.962
H 1.293 2.205 -0.359
H 0.589 1.293 -1.727
H -0.527 1.651 1.742
H 1.194 1.333 1.880
H 0.026 0.073 2.316
H -0.698 -2.038 1.286
H -0.779 -0.525 -2.533

Bond lengths, start to saddle to product (Å; atoms in order): C3–O6 1.43, 1.90, 3.12; P7–H16 1.42, 1.59, 3.29; C1–H16 4.63, 1.42, 1.09; N2–P7 3.10, 2.95, 1.96